Easiest reactions found, calculated (gas phase, electronic energies; products apart; closed-shell steps only)

Reactant: C=C1NCC=C(F)O1
Product: C=C=N.C=CC(=O)F
Barrier: 35 ± 1 kcal/mol
Reaction energy: 12 ± 1 kcal/mol

Reactant: C=C1NCC=C(F)O1
Product: C=C=NC/C=C(\O)F
Barrier: 51 ± 1 kcal/mol
Reaction energy: 13 ± 1 kcal/mol

Reactant: C=C1NCC=C(F)O1
Product: C=CC1(F)CC(=N)O1
Barrier: 54 ± 1 kcal/mol
Reaction energy: -3 ± 1 kcal/mol

Reactant: C=C1NCC=C(F)O1
Product: CC1=NCC=C(F)O1
Barrier: 56 ± 1 kcal/mol
Reaction energy: -14 ± 1 kcal/mol

* * *

Reactant: C=C(C)N1CC1(C)C=O
Product: C=C(C=O)CN=C(C)C
Barrier: 31 ± 1 kcal/mol
Reaction energy: -15 ± 1 kcal/mol

Reactant: C=C(C)N1CC1(C)C=O
Product: C=C1C[C@H](O)[C@]2(C)CN12
Barrier: 44 ± 1 kcal/mol
Reaction energy: -4 ± 1 kcal/mol

Reactant: C=C(C)N1CC1(C)C=O
Product: CC(=C=O)CN=C(C)C
Barrier: 45 ± 1 kcal/mol
Reaction energy: -11 ± 1 kcal/mol

Reactant: C=C(C)N1CC1(C)C=O
Product: CC1=NC(C)(C=O)CC1
Barrier: 54 ± 2 kcal/mol
Reaction energy: -36 ± 1 kcal/mol

Reactant: C=C(C)N1CC1(C)C=O
Product: C=C(C)/N=C(/C)CC=O
Barrier: 62 ± 1 kcal/mol
Reaction energy: -15 ± 1 kcal/mol

* * *

Reactant: C/C=C(/C)[C@H](Cl)[C@@H](N)CO
Product: C/C=C(C)\C=C(\N)CO.Cl
Barrier: 56 ± 1 kcal/mol
Reaction energy: 12 ± 1 kcal/mol

Reactant: C/C=C(/C)[C@H](Cl)[C@@H](N)CO
Product: C/C=C(/C)CCl.N=CCO
Barrier: 101 ± 1 kcal/mol
Reaction energy: 20 ± 1 kcal/mol

Reactant: C/C=C(/C)[C@H](Cl)[C@@H](N)CO
Product: C[C@H]1[C@@H](C)[C@@H](O)[C@H](N)[C@H]1Cl
Barrier: 104 ± 1 kcal/mol
Reaction energy: -12 ± 1 kcal/mol

Reactant: C/C=C(/C)[C@H](Cl)[C@@H](N)CO
Product: CC[C@@]1(C)[C@@H](O)[C@H](N)[C@H]1Cl
Barrier: 105 ± 1 kcal/mol
Reaction energy: 1 ± 1 kcal/mol

* * *

Reactant: CC(=O)/C(N)=N\CCN
Product: C/C(O)=C(N)/N=C\CN
Barrier: 44 ± 1 kcal/mol
Reaction energy: 18 ± 1 kcal/mol

Reactant: CC(=O)/C(N)=N\CCN
Product: CC(=O)C(=N)NCCN
Barrier: 46 ± 1 kcal/mol
Reaction energy: -6 ± 1 kcal/mol

Reactant: CC(=O)/C(N)=N\CCN
Product: CC1(O)C(=N)N1CCN
Barrier: 55 ± 1 kcal/mol
Reaction energy: 32 ± 1 kcal/mol

Reactant: CC(=O)/C(N)=N\CCN
Product: C=N.C=NC(N)C(C)=O
Barrier: 62 ± 1 kcal/mol
Reaction energy: 32 ± 1 kcal/mol

Reactant: CC(=O)/C(N)=N\CCN
Product: CC(=O)NCC/N=C/N
Barrier: 64 ± 1 kcal/mol
Reaction energy: -17 ± 1 kcal/mol